Calculated reactions, lowest barriers found (gas phase, electronic energies; products apart; ±0.6 kcal/mol)

Start: CO[C@@H]1CON[C@@H]1S

| product | barrier (kcal/mol) | reaction energy (kcal/mol) | kind |
|---|---|---|---|
| CO[C@@H]1CO[NH2+][C@@H]1[S-] | 31.8 | +18.6 | [1,3] hydrogen shift |
| CO.SC1C=CON1 | 76.4 | +14.4 | loss of methanol |
| COC1C=NOC1.S | 78.7 | +6.4 | loss of hydrogen sulfide |